Loss of acetylene: 6 computed examples (gas phase, electronic energies; products apart; closed-shell steps only; ±0.4 kcal/mol)

(barrier, reaction energy; kcal/mol)
C=CC(C)(F)C(C)=N | C#C.C/C(N)=C(\C)F | 75.5 | +43.1
C#CC(O)(O)OCCCC | C#C.CCCCOC(=O)O | 55.2 | -9.6
C=C=C=C(C=C)CC | C#C.C=CC#CCC | 69.3 | +34.8
C#CC(=N)Cl | C#C.N#CCl | 103.6 | +20.3
C=CC(C)(C)/C=N/N | C#C.CC(C)=CNN | 73.6 | +47.7
C#C[C@@]1(CC)CC[C@H]1C | C#C.CCC1=CCC1C | 104.5 | +31.2